Loss of hydrogen chloride, calculated (gas phase, electronic energies; relative to the pair in contact; products in contact; from a machine-learned potential, ±0.03 eV)

barrier, reaction energy in eV
- COCS(=O)(=O)Cl.[Cl-] → COC=S(=O)=O.Cl.[Cl-]: 1.39, 0.93
- CP(C)CS(=O)(=O)Cl.[Br-] → CP(C)C=S(=O)=O.Cl.[Br-]: 2.10, 0.93
- C#CCCS(=O)(=O)Cl.[Cl-] → C#CCC=S(=O)=O.Cl.[Cl-]: 1.13, 0.83
- Nc1ccc(CS(=O)(=O)Cl)cc1.[Br-] → Cl.Nc1ccc(C=S(=O)=O)cc1.[Br-]: 1.54, 0.85
- NC(=O)CS(=O)(=O)Cl.[Cl-] → C=S(=O)([O-])Cl.Cl.N=C=O: 2.28, 1.45
- NCCS(=O)(=O)Cl.[Br-] → Cl.NCC=S(=O)=O.[Br-]: 1.83, 1.05